Retro-[4+2] cycloaddition, calculated barrier and reaction energy (gas phase, no zero-point energy; products apart; closed-shell steps only)

(barrier, reaction energy; kcal/mol)
N/N=C1/C=C=NCO1 | C=O.N#CC=C=NN | 20 ± 1 | -7 ± 1
SC1C=C=NSN1 | N#C/C=C\S.N=S | 16 ± 1 | -4 ± 2
CC1=NCC(C)C(=N)O1 | C=NC(C)=O.CC=C=N | 62 ± 1 | 50 ± 1
CON1CCC=NC1C | C=C/N=C/C.C=NOC | 51 ± 1 | 31 ± 1
C=CC1OC=CCS1 | C=CC=O.C=CC=S | 32 ± 1 | 21 ± 1
CCC1=CSC(C)=NC1 | C=C(C=S)CC.CC#N | 41 ± 1 | 22 ± 1
C1=C2NCNC1S2 | C=N.N=C1C=CS1 | 5 ± 1 | -33 ± 1
S=C=C1N=CCCO1 | C=CN=C=C=S.C=O | 63 ± 2 | 45 ± 2
CCC1=CSC(C)=NC1 | C#CCC.C=NC(C)=S | 73 ± 1 | 59 ± 1
C1=CN2CNCC2=CO1 | C#C.O=CC1=NCNC1 | 70 ± 1 | 30 ± 1